Easiest reactions found, calculated (electronic energies, gas phase; relative to separate molecules; products apart, ions in contact)

Reactant: C/C(C=N)=C/N.ClC1CN1NBr
Product: C/C(=C\[NH-])CN.ClC1C/[N+]1=N\Br
Reaction energy: 195 ± 9 kJ/mol
Barrier: 218 ± 9 kJ/mol

Reactant: C=CCC(C)([SiH3])OF
Product: C=CCC(C)=O.F[SiH3]
Reaction energy: -458 ± 2 kJ/mol
Barrier: 45 ± 2 kJ/mol

Reactant: C=COC(C)(N)COC
Product: CC=O.COCC(C)=N
Reaction energy: 16 ± 3 kJ/mol
Barrier: 142 ± 3 kJ/mol

Reactant: C=COC(C)(N)COC
Product: CC=O.CO/C=C(/C)N
Reaction energy: 23 ± 3 kJ/mol
Barrier: 162 ± 3 kJ/mol

Reactant: C=COC(C)(N)COC
Product: C=C(N)COC.CC=O
Reaction energy: 31 ± 3 kJ/mol
Barrier: 176 ± 3 kJ/mol

Reactant: C=COC(C)(N)COC
Product: C=CO.COCC(C)=N
Reaction energy: 55 ± 3 kJ/mol
Barrier: 178 ± 3 kJ/mol

Reactant: C=COC(C)(N)COC
Product: C#C.COCC(C)(N)O
Reaction energy: 123 ± 3 kJ/mol
Barrier: 332 ± 3 kJ/mol